Computed activation energies (gas phase, no zero-point energy; machine-learned potential)

reaction, barrier (kcal/mol)
CS(=O)(=O)[C@@H]1NC(=O)[C@@H]1CF>>CS(=O)O.O=C1N=CC1CF,48.6 ± 0.8
CS(=O)(=O)[C@@H]1NC(=O)[C@@H]1CF>>CS(=O)(=O)/C=C\CF.N=C=O,57.6 ± 0.8
CS(=O)(=O)[C@@H]1NC(=O)[C@@H]1CF>>CS(=O)(O)=C1NC(=O)C1CF,62.9 ± 0.8
CS(=O)(=O)[C@@H]1NC(=O)[C@@H]1CF>>C=S(=O)(O)C1NC(=O)C1CF,65.5 ± 0.8
CS(=O)(=O)[C@@H]1NC(=O)[C@@H]1CF>>CS(=O)(=O)C=N.O=C=CCF,67.5 ± 2.2
CS(=O)(=O)[C@@H]1NC(=O)[C@@H]1CF>>CS(=O)(=O)[C@@H]1N=C(O)[C@@H]1CF,68.8 ± 0.8
CS(=O)(=O)[C@@H]1NC(=O)[C@@H]1CF>>CS(=O)(O)=CNC(=O)/C=C/F,73.0 ± 0.8
CS(=O)(=O)[C@@H]1NC(=O)[C@@H]1CF>>CS(=O)(O)=CNC(=O)/C=C\F,75.3 ± 0.8
CS(=O)(=O)[C@@H]1NC(=O)[C@@H]1CF>>CS(=O)(=O)[C@H]1[C@@H](CF)N1C=O,100.2 ± 2.1
N#CCC1CC(=O)N1>>C=CCC#N.N=C=O,53.3 ± 0.6
N#CCC1CC(=O)N1>>C=C=O.N#CCC=N,59.4 ± 0.6
N#CCC1CC(=O)N1>>N#CCC1CC(O)=N1,64.3 ± 0.6
N#CCC1CC(=O)N1>>C=C=N.O=C1CC=N1,69.0 ± 0.6
N#CCC1CC(=O)N1>>N=C1CC2CC(=O)N12,81.0 ± 0.6
N#CCC1CC(=O)N1>>N#CCC(N)C=C=O,81.5 ± 0.6
N#CCC1CC(=O)N1>>CC(CC#N)N=C=O,100.9 ± 0.6
OCC1=CCC(O)O1>>O=CCCC(=O)CO,39.7 ± 0.3
OCC1=CCC(O)O1>>O=CC/C=C(\O)CO,46.0 ± 0.3
OCC1=CCC(O)O1>>O=C(CO)[C@@H]1C[C@H]1O,52.0 ± 0.3
OCC1=CCC(O)O1>>O=C(/C=C\CO)CO,59.3 ± 0.4
OCC1=CCC(O)O1>>O[C@@H]1CC[C@@]2(CO2)O1,62.9 ± 0.4
OCC1=CCC(O)O1>>O.OCc1ccco1,64.0 ± 0.3